Loss of acetylene, calculated (gas phase, electronic energies; products apart; closed-shell steps only; from a machine-learned potential, ±0.7 kcal/mol)

(barrier, reaction energy; kcal/mol)
C=CC(C=S)OP → C#C.PO/C=C/S: 60.2, 37.5
C=CN(C#CC)N(C)C → C#C.CC=C=NN(C)C: 65.7, 25.1
C=CC1(C=C)C[C@@H](N)[C@@H](N)O1 → C#C.C/C=C1\C[C@@H](N)[C@@H](N)O1: 73.7, 34.6
C=COC/C=N/CCOP → C#C.OC/C=N/CCOP: 84.1, 33.6